Calculated start, saddle point and product (electronic energies, gas phase; ±0.4 kcal/mol)

[N-]=[N+]=CC(F)F → C=C(F)F.N#N (loss of nitrogen)

8
reactant, positions in Å
C -0.4 -0.2 0.6
N -0.2 0.9 1.2
N 0.0 1.9 1.7
C 0.1 -0.4 -0.8
F 0.2 0.8 -1.4
F 1.4 -0.9 -0.8
H -0.8 -1.0 1.2
H -0.5 -1.1 -1.3

8
transition state, 33.7 kcal/mol above the reactant
C -1.0 -0.3 0.3
N 0.6 1.1 1.7
N 1.1 1.9 2.3
C -0.2 -0.3 -0.9
F -0.1 0.7 -1.7
F 1.1 -0.9 -0.8
H -0.8 -1.1 0.9
H -0.9 -1.1 -1.3

8
product, -44.9 kcal/mol relative to the reactant
C -1.4 -1.3 -0.9
N 2.3 2.4 3.6
N 2.8 3.2 4.1
C -0.4 -0.6 -1.5
F -0.5 0.3 -2.4
F 0.8 -0.8 -1.2
H -1.3 -2.0 -0.2
H -2.5 -1.1 -1.2

Changing bonds at start, saddle and product (Å; atoms numbered as listed): C1–N2 1.30, 2.57, 6.94; C4–H8 1.09, 1.15, 2.07; C1–H8 2.14, 1.73, 1.07